Addition, calculated (electronic energies, gas phase; relative to separate molecules; closed-shell steps only)

(barrier, reaction energy; kcal/mol)
C=C=COC(F)(F)F.CS → CSC/C=C\OC(F)(F)F: 38 ± 2, -39 ± 1
C=NC(=O)F.C=NCCN → C=[N+](CCN)C/N=C(\[O-])F: 2 ± 1, -5 ± 1
C=C=C[Si](C)(C)C.F → C/C(F)=C/[Si](C)(C)C: 40 ± 1, -27 ± 1
C=C=CCC=C.C=CN(C)C → C=C=C/C=C/CC(C)N(C)C: 37 ± 1, -24 ± 1
C=C=CC=O.CS → CS/C(C)=C/C=O: 48 ± 1, -39 ± 1
FOC1CC=N1.OB1OCC1=S → OB1OC[C@@H]1S[C@@H]1CC(OF)=N1: 21 ± 1, -36 ± 1
N#CN1NC(=O)S1.ON=C=C1CC1 → N#CN1NC(O)(ON=C=C2CC2)S1: 42 ± 1, 1 ± 1
C#N.C=C=CF → N=CCC#CF: 39 ± 1, 3 ± 1
C=C=CB(O)O.CC(=O)O → CC(O)OCC#CB(O)O: 58 ± 1, 13 ± 1
C=C=CS.O=CO → C=C(CS)OC=O: 33 ± 1, -26 ± 1
C#CCC=C=C.C=CO → C#CCC(C=C)CC=O: 30 ± 1, -43 ± 1
C=C=C[SiH3].N → C=[C-]C([NH3+])[SiH3]: 54 ± 1, 50 ± 1
C=C=Cc1ccc(OC)cc1.[SiH4] → C=C/C=C1/C=CC(OC)=CC1[SiH3]: 34 ± 1, -16 ± 1
C=C=COC(C)=O.P → CC(=O)O/C=C(/C)P: 61 ± 1, -43 ± 1
C=C=CO.C=CC(=C)C → C=C(C)C(C)C(=C)C=O: 28 ± 1, -47 ± 1